Isomers by computed energy, kJ/mol (gas phase, no zero-point energy; best shapes found; ±3 kJ/mol)

C=C(OC)C(N)(S)NC < C=C(OC)C(N)([S-])[NH2+]C < C=C(OC)C([NH3+])([S-])NC
0, 43, 83